Easiest reactions found, calculated (gas phase, electronic energies; relative to the pair in contact; products in contact; closed-shell steps only; from a machine-learned potential, ±0.6 kcal/mol)

# Fc1ccco1.[C-]#N
* N#Cc1ccco1.[F-], activation energy 13.1 kcal/mol, reaction energy -8.9 kcal/mol
* N#CC1C=C[C-](F)O1, activation energy 24.4 kcal/mol, reaction energy 20.8 kcal/mol
* N#C/C=C/C=C(\[O-])F, activation energy 24.5 kcal/mol, reaction energy -54.3 kcal/mol
* N#CC1C=C(F)O[CH-]1, activation energy 30.7 kcal/mol, reaction energy 23.8 kcal/mol
* N#CC1C=CO[C-]1F, activation energy 31.4 kcal/mol, reaction energy 16.0 kcal/mol
* [C-]#[NH+].[CH-]=C=CC(=O)F, activation energy 37.9 kcal/mol, reaction energy 6.8 kcal/mol

* * *

# C[O-].Clc1ccc(-c2ccco2)cc1
* CO.Clc1ccc(-c2[c-]cco2)cc1, activation energy 5.5 kcal/mol, reaction energy 4.5 kcal/mol
* CO.Clc1[c-]cc(-c2ccco2)cc1, activation energy 9.9 kcal/mol, reaction energy 7.4 kcal/mol
* CO/C=C/C=C(\[O-])c1ccc(Cl)cc1, activation energy 36.6 kcal/mol, reaction energy -11.8 kcal/mol

* * *

# CC(=O)Cc1ccco1.[Br-]
* CC(=O)C/C(Br)=C/C=C\[O-], activation energy 70.3 kcal/mol, reaction energy 31.2 kcal/mol
* CC(=O)C/C([O-])=C/C=C\Br, activation energy 71.0 kcal/mol, reaction energy 28.1 kcal/mol

* * *

# COc1ccco1.[Br-]
* CBr.[O-]c1ccco1, activation energy 25.1 kcal/mol, reaction energy 15.8 kcal/mol
* CO/C([O-])=C/C=C/Br, activation energy 45.8 kcal/mol, reaction energy 19.5 kcal/mol

* * *

# [N-]=[N+]=[N-].c1ccoc1
* C1=C[C@H]2N=N[N-][C@H]2O1, activation energy 37.4 kcal/mol, reaction energy 10.3 kcal/mol
* [N-]=N/N=C\C=C/C=O, activation energy 46.0 kcal/mol, reaction energy 11.4 kcal/mol
* [N-]=N/N=C/C=C\C=O, activation energy 46.9 kcal/mol, reaction energy 11.1 kcal/mol
* C1=C[C@H]2[N-][C@H]2O1.N#N, activation energy 69.6 kcal/mol, reaction energy 5.6 kcal/mol